C#CCC#N with 10 partners: lowest calculated barriers found (gas phase, no zero-point energy; reactants and products apart; ±2 kJ/mol)

| partner | products | barrier (kJ/mol) | reaction energy (kJ/mol) |
|---|---|---|---|
| methylborane | CB/C=C/CC#N | -5 | -230 |
| ozone | N#CCC1=COOO1 | 33 | -267 |
| formonitrile oxide | N#CCc1ccno1 | 50 | -345 |
| dimethylamine | C[NH+](C)/C=[C-]\CC#N | 88 | 85 |
| formic acid | C#CCC(=N)OC=O | 91 | -12 |
| imidazole | N#CCC1=C[C@H]2N=C[C@@H]1N2 | 121 | -40 |
| hydrogen cyanide | N#CC=C=CC=N | 138 | -63 |
| methyl vinyl ether | C#CC=C=NCCOC | 199 | 21 |
| methanethiol | C=C=CSC.[C-]#[NH+] | 202 | 66 |
| phosphine | C=C(P)CC#N | 207 | -174 |